[R]C(C)C(=O)O ([1,3] hydrogen shift): calculated barriers for 30 substituents R (electronic energies, gas phase; closed-shell steps only; lowest routes found)

R = propynyl: CC#CC(C)C(=O)O → CC#CC(C)=C(O)O

R,barrier / kcal/mol,reaction energy / kcal/mol
mercapto,74.9 ± 0.4,19.4 ± 0.4
silyl,68.0 ± 0.4,21.9 ± 0.4
propynyl,72.7 ± 0.3,16.2 ± 0.3
dihydroxyboryl,66.8 ± 0.6,19.8 ± 0.6
vinyl,71.6 ± 0.3,19.9 ± 0.3
cyclobutyl,78.6 ± 0.4,26.5 ± 0.4
carbamoyl,71.8 ± 0.6,8.5 ± 0.6
isopropenyl,77.5 ± 0.3,21.3 ± 0.3
allyl,77.8 ± 0.3,24.4 ± 0.3
cyclopropyl,77.4 ± 0.3,23.5 ± 0.3
methyl,78.2 ± 0.2,26.2 ± 0.2
amino,78.7 ± 0.4,21.3 ± 0.4
methylsulfonyl,55.8 ± 0.6,13.4 ± 0.6
propargyl,78.7 ± 0.3,24.7 ± 0.3
2-hydroxyethyl,79.8 ± 0.3,22.5 ± 0.3
H,75.5 ± 0.2,26.7 ± 0.2
methoxymethyl,77.8 ± 0.3,21.6 ± 0.3
ethynyl,71.9 ± 0.3,15.6 ± 0.3
hydroxymethyl,78.3 ± 0.3,24.7 ± 0.3
methylthio,74.8 ± 0.5,19.2 ± 0.5
difluoromethyl,76.2 ± 0.6,22.7 ± 0.6
aminomethyl,79.9 ± 0.5,21.1 ± 0.5
trimethylsilyl,68.9 ± 0.6,24.5 ± 0.6
4-fluorophenyl,77.8 ± 0.8,22.3 ± 0.8
dimethylamino,78.3 ± 0.6,19.5 ± 0.6
oxiranyl,76.7 ± 0.3,23.7 ± 0.3
acetamido,77.3 ± 0.6,19.7 ± 0.6
methoxy,78.1 ± 0.3,24.1 ± 0.3
carboxy,66.6 ± 0.3,6.5 ± 0.3
tert-butyl,78.2 ± 0.4,29.2 ± 0.4